[1,3] hydrogen shift, calculated (gas phase, electronic energies; closed-shell steps only; from a machine-learned potential, ±0.03 eV)

(reaction energy; eV)
COC(C)([O-])CC(F)(F)F>>COC(C)(O)[CH-]C(F)(F)F  0.82
COCCC(C)([O-])OC>>COC[CH-]C(C)(O)OC  1.30
COC([O-])(CC(C)=O)CC1CC1>>COC(O)([CH-]C1CC1)CC(C)=O  1.61
CC#CCC([O-])(CN)OC>>CC#CCC(O)([CH-]N)OC  1.81
C=C1NCC(=O)C(=O)N1>>CC1=NC(=O)C(=O)CN1  -0.15
N[C@H]1[C@@H](N)[C@@H]1C=S>>N[C@H]1/C(=C/S)[C@H]1N  0.64